Calculated reactions and barriers (electronic energies, gas phase; relative to separate molecules; machine-learned potential, ±0.9 kcal/mol)

reactant: Br[C@@]1([OH:3])[C@@H]2CN21.S=[C:1]1NCC[O:2]1
product: S=[C:1](NCC[OH:2])[O:3][C@]1(Br)[C@@H]2CN21
bonds: broken C1–O2, O3–H4; formed C1–O3, O2–H4
reaction energy: -2.8 kcal/mol
barrier: 49.1 kcal/mol